Computed reactant, transition state and product (gas phase, no zero-point energy; from a machine-learned potential, ±3 kJ/mol)

C=[N+]([O-])[O-].CC(=O)OC(=O)C[N+](=O)[O-] → CC(=O)OC([O-])(CC[N+](=O)[O-])[N+](=O)[O-]

Reactant (Å):
C 0.74 1.72 -0.18
C 1.34 0.34 -0.35
O 2.50 0.10 -0.22
O 0.37 -0.55 -0.72
C 0.50 -1.91 -0.51
O 1.40 -2.42 0.08
C -0.71 -2.58 -1.08
N 0.75 2.45 -1.48
O 0.83 1.80 -2.51
O 0.64 3.66 -1.42
H 1.35 2.30 0.50
H -0.31 1.67 0.16
H -0.61 -3.66 -1.00
H -1.55 -2.21 -0.50
H -0.85 -2.27 -2.12
C -0.49 0.13 2.42
N -1.49 0.11 1.55
O -1.89 1.20 1.00
O -2.04 -1.00 1.22
H -0.19 -0.81 2.84
H -0.13 1.10 2.74

Transition state (Å), 94 kJ/mol above it:
C -0.03 1.31 -0.34
C 0.95 0.23 -0.36
O 2.13 0.32 -0.23
O 0.33 -1.01 -0.63
C 0.72 -2.11 0.06
O 1.40 -2.10 1.04
C 0.11 -3.33 -0.56
N 0.23 1.88 -2.18
O 0.49 1.05 -3.05
O 0.06 3.07 -2.42
H 0.26 2.28 0.02
H -1.08 1.10 -0.51
H 0.55 -4.22 -0.12
H -0.96 -3.32 -0.37
H 0.26 -3.33 -1.64
C -0.38 0.70 1.70
N -1.27 1.73 1.99
O -0.81 2.81 2.41
O -2.47 1.58 1.71
H -0.87 -0.26 1.67
H 0.55 0.78 2.24

Product (Å), at -100 kJ/mol:
C -0.05 1.15 0.27
C 0.84 0.31 -0.66
O 2.00 0.07 -0.37
O 0.01 -0.94 -1.18
C -0.31 -1.88 -0.33
O -0.23 -1.82 0.88
C -0.83 -3.11 -1.04
N 0.67 1.06 -2.17
O 1.61 0.98 -2.93
O -0.38 1.65 -2.42
H 0.03 2.19 -0.04
H -1.10 0.86 0.19
H -1.06 -3.89 -0.32
H -1.73 -2.85 -1.60
H -0.09 -3.46 -1.76
C 0.45 1.00 1.69
N -0.29 1.95 2.58
O 0.30 2.95 2.97
O -1.45 1.68 2.85
H 0.26 -0.00 2.06
H 1.50 1.26 1.76

Bond lengths, start to saddle to product (Å; atoms in order): C1–N8 1.49, 1.94, 2.55; C1–C16 3.28, 2.16, 1.52; C2–N8 2.46, 2.56, 1.69


CN1BC[C@H]2CO[C@H]21 → C[N+]1=CC2CO[BH-]1C2

Reactant (Å):
C 0.02 -2.21 -0.93
N -0.06 -0.78 -0.69
B -1.04 0.13 -1.08
C -0.66 1.56 -0.53
C 0.56 1.26 0.35
C 0.29 0.79 1.79
O 0.87 -0.51 1.52
C 0.98 -0.19 0.12
H 0.93 -2.46 -1.47
H 0.02 -2.75 0.02
H -0.84 -2.52 -1.51
H -1.97 -0.20 -1.75
H -0.41 2.25 -1.34
H -1.46 2.04 0.04
H 1.36 1.99 0.28
H 0.82 1.30 2.58
H -0.77 0.71 2.04
H 1.97 -0.46 -0.26

Transition state (Å), 142 kJ/mol above it:
C 0.49 -2.03 -1.33
N 0.25 -0.62 -1.05
B -1.07 -0.14 -0.40
C -0.85 1.44 -0.40
C 0.49 1.35 0.35
C 0.08 0.85 1.72
O -0.29 -0.45 1.22
C 0.94 -0.08 -0.04
H 1.54 -2.19 -1.57
H 0.21 -2.66 -0.48
H -0.10 -2.33 -2.19
H -2.06 -0.79 -0.52
H -0.74 1.81 -1.42
H -1.56 2.06 0.14
H 1.22 2.15 0.25
H 0.91 0.73 2.42
H -0.75 1.37 2.20
H 1.89 -0.49 0.29

Product (Å), at -42 kJ/mol:
C 0.65 -2.04 -1.16
N 0.29 -0.73 -0.69
B -1.19 -0.18 -0.15
C -0.89 1.38 -0.46
C 0.44 1.31 0.33
C -0.07 0.69 1.67
O -1.02 -0.28 1.30
C 1.13 0.16 -0.32
H 1.72 -2.11 -1.37
H 0.38 -2.77 -0.40
H 0.09 -2.27 -2.07
H -2.08 -0.84 -0.61
H -0.73 1.67 -1.50
H -1.59 2.06 0.01
H 1.04 2.20 0.45
H 0.74 0.23 2.25
H -0.53 1.48 2.27
H 2.21 0.01 -0.38

Changing bonds at start, saddle and product (Å; atoms numbered as listed): O7–C8 1.44, 1.80, 2.73; B3–O7 3.29, 1.82, 1.47


C=C1OC1COC → COCC1CC1=O ([1,3] shift of a group)

Reactant (Å):
C -1.07 -0.43 2.97
C -1.17 -0.12 1.69
O -1.63 0.89 0.91
C -0.99 -0.30 0.29
C 0.33 -0.06 -0.36
O 0.11 0.26 -1.72
C 1.33 0.49 -2.39
H -1.45 0.23 3.73
H -0.62 -1.37 3.25
H -1.69 -0.91 -0.27
H 0.85 0.75 0.16
H 0.94 -0.97 -0.28
H 1.97 -0.39 -2.35
H 1.08 0.70 -3.43
H 1.86 1.34 -1.97

Transition state (Å), 125 kJ/mol above it:
C -0.92 -0.45 2.65
C -1.35 0.39 1.65
O -1.96 1.51 1.69
C -1.12 0.18 0.25
C 0.23 0.14 -0.34
O 0.16 -0.21 -1.69
C 1.43 -0.20 -2.30
H -1.23 -0.29 3.68
H -0.23 -1.24 2.42
H -1.97 0.33 -0.40
H 0.69 1.14 -0.21
H 0.86 -0.56 0.24
H 2.10 -0.92 -1.82
H 1.29 -0.48 -3.34
H 1.88 0.79 -2.25

Product (Å), at -33 kJ/mol:
C -1.31 -0.60 1.55
C -1.22 0.84 1.83
O -1.21 1.72 2.63
C -1.09 0.46 0.41
C 0.25 0.50 -0.24
O 0.35 -0.59 -1.14
C 1.60 -0.60 -1.79
H -2.28 -1.08 1.61
H -0.47 -1.22 1.79
H -1.94 0.63 -0.24
H 0.38 1.45 -0.78
H 1.04 0.44 0.52
H 2.42 -0.69 -1.08
H 1.60 -1.46 -2.46
H 1.74 0.31 -2.38

Changing bonds at start, saddle and product (Å; atoms numbered as listed): O3–C4 1.49, 2.13, 2.56; C1–C4 2.69, 2.49, 1.57